Calculated relative energies of isomers, kJ/mol (gas phase, no zero-point energy; best shapes found)

isomer,energy
C=C(Cl)CCl,0
CC=C(Cl)Cl,5 ± 2
ClC1(Cl)CC1,47 ± 2

isomer,energy
C=NCOC(C)=O,0
CC(=O)/C=N/CO,38 ± 2
CC(=O)CN1CO1,226 ± 2
C/C(O)=C\N1CO1,262 ± 2
C=C(O)CN1CO1,271 ± 2

isomer,energy
CC(C)(C#N)NO,0
C=C(N)/C(C)=N/O,3 ± 2
CC(=N)/C(C)=[NH+]\[O-],37 ± 2
CC1(NO)CC1=N,162 ± 2

isomer,energy
CCC/C(C)=C(/S[SiH3])N(C)C,0
CC/C=C/C(C)(S[SiH3])N(C)C,12 ± 3
CCC[C@H]1C[C@@]1(S[SiH3])N(C)C,30 ± 3